[1,3] hydrogen shift, calculated barrier and reaction energy (electronic energies, gas phase; closed-shell steps only; ±0.6 kcal/mol)

barrier, reaction energy in kcal/mol
C/C(N)=C(/O)N(C)C>>C/C(N)=C(/[O-])[NH+](C)C  34.7  18.9
COC1=CCNC(=S)O1>>COC1=CCN=C(S)O1  36.2  8.0
C[C@@H]1N[C@@H]([SiH3])[C@@]1(C)CO>>C[C@@H]1[NH2+][C@@H]([SiH2-])[C@@]1(C)CO  51.2  35.2
CCC(C)([SiH3])/C(N)=C(/C)Br>>CC[C@@](C)([SiH3])C(=N)[C@@H](C)Br  54.8  -8.3
C[C@@H](O)[C@@H](P)C(=N)CCCl>>CC(O)/C(P)=C(/N)CCCl  66.3  3.5
C=CC(C)C(=O)P(C)F>>C=C/C(C)=C(\O)P(C)F  71.4  2.3